Computed activation energies (gas phase, no zero-point energy; closed-shell steps only; ±2 kJ/mol)

reactant: CNC1=CC1(F)Cl
product: C/N=C1C=C\1F.Cl
barrier: 118 kJ/mol

reactant: CNC1=CC1(F)Cl
product: CNC1(F)C=C1Cl
barrier: 168 kJ/mol

reactant: CNC1=CC1(F)Cl
product: C/N=C1C=C\1Cl.F
barrier: 170 kJ/mol

reactant: CNC1=CC1(F)Cl
product: CN[C]/C=C(\F)Cl
barrier: 174 kJ/mol

reactant: CNC1=CC1(F)Cl
product: C/N=C\C=C(/F)Cl
barrier: 330 kJ/mol

reactant: O/C=C1\CCCC1(O)CO
product: O=C[C@H]1CCC[C@@]1(O)CO
barrier: 276 kJ/mol

reactant: O/C=C1\CCCC1(O)CO
product: CCC/C(=C\O)C(=O)CO
barrier: 345 kJ/mol